Calculated reactions (electronic energies, gas phase; closed-shell steps only; ±3 kJ/mol)

{"reactant": "NC[C@@H](O)[C@@H](F)N=C=O", "reactions_kj_mol": [{"product": "O=C1NC[C@@H](O)[C@@H](F)N1", "barrier": 245}, {"product": "NCC=O.O=C/N=C/F", "barrier": 303}, {"product": "NCC=O.O=C/N=C\\F", "barrier": 311}, {"product": "NC[C@H](N=C=O)[C@@H](O)F", "barrier": 322}, {"product": "N/C=C\\C(F)N=C=O.O", "barrier": 329, "type": "loss of water"}, {"product": "N[C@@H]1C(O)=N[C@H](F)[C@@H]1O", "barrier": 349}]}